Calculated reactions, lowest barriers found (electronic energies, gas phase; reactants and products apart; closed-shell steps only; machine-learned potential)

From C=C=C=C1[C@H](C)[C@H]1F

| product | barrier (kcal/mol) | reaction energy (kcal/mol) | kind |
|---|---|---|---|
| C=C=C1/C(=C\C)C1F | 34.2 ± 2.1 | -1.2 ± 0.6 | [1,3] shift of a group |
| C=CC#CC(F)C=C | 36.5 ± 0.6 | -23.8 ± 0.6 |  |
| C#CC#CC(F)CC | 66.8 ± 0.6 | -16.4 ± 0.6 |  |
| C#CC#CC(C)CF | 70.0 ± 0.6 | -17.0 ± 0.6 |  |
| C=C=C=C1C=C1C.F | 71.3 ± 0.6 | +21.9 ± 0.6 | loss of hydrogen fluoride |
| C=C/C(C#CC)=C\F | 73.2 ± 0.6 | -33.1 ± 0.6 |  |

From CCCOBr.CCN1C=CO1

| product | barrier (kcal/mol) | reaction energy (kcal/mol) | kind |
|---|---|---|---|
| CCCO[C@H]1[C@@H](Br)ON1CC | 40.0 ± 2.2 | -55.9 ± 0.8 |  |

From C=COC(C=C)C(C)=O

| product | barrier (kcal/mol) | reaction energy (kcal/mol) | kind |
|---|---|---|---|
| CC(=O)/C=C/CCC=O | 30.7 ± 0.4 | -18.7 ± 0.4 | [3,3] sigmatropic shift |
| C=C/C=C(\C)OCC=O | 44.6 ± 0.4 | +1.3 ± 0.4 | [3,3] sigmatropic shift |
| C=C=CC(C)=O.CC=O | 56.7 ± 0.4 | +14.0 ± 0.4 | loss of acetaldehyde |
| C=C.C=CC(=O)C(C)=O | 65.3 ± 0.4 | +7.2 ± 0.4 | loss of ethylene |
| C=CC1OCCOC1=C | 68.5 ± 0.4 | +7.0 ± 0.4 |  |
| C=CO[C@H]1C(=O)C[C@H]1C | 68.8 ± 2.0 | +4.9 ± 0.4 |  |
| C=CO/C(C=C)=C(\C)O | 71.0 ± 0.4 | +7.8 ± 0.4 | [1,3] hydrogen shift |
| C=C=O.C=CO/C=C\C | 71.7 ± 0.4 | +25.9 ± 0.4 | loss of ketene |
| C=C=O.C=CO/C=C/C | 71.8 ± 0.4 | +26.5 ± 0.4 | loss of ketene |
| C=COC(C=C)C(=C)O | 73.9 ± 0.4 | +13.2 ± 0.4 | [1,3] hydrogen shift |

From CSC(=O)C(=N)Cl

| product | barrier (kcal/mol) | reaction energy (kcal/mol) | kind |
|---|---|---|---|
| CSC(=O)C#N.Cl | 54.0 ± 0.5 | +8.9 ± 0.5 | loss of hydrogen chloride |
| CSC(=N)C(=O)Cl | 57.9 ± 0.5 | +0.7 ± 0.5 |  |
| CS.N#CCl.[C-]#[O+] | 63.0 ± 0.5 | +29.7 ± 0.5 |  |
| COC(=S)C(=N)Cl | 66.0 ± 0.5 | +15.0 ± 0.5 | [1,3] shift of a group |

From CCC1(C)CCN1N

| product | barrier (kcal/mol) | reaction energy (kcal/mol) | kind |
|---|---|---|---|
| CCC1(C)CC=N1.N | 73.9 ± 0.6 | -8.3 ± 0.6 | loss of ammonia |

From C=NC(CCl)C(=O)CN

| product | barrier (kcal/mol) | reaction energy (kcal/mol) | kind |
|---|---|---|---|
| N/C=C1\OCNC1CCl | 48.9 ± 0.6 | -1.7 ± 0.6 |  |
| O=C1CNCNC1CCl | 50.8 ± 0.6 | -10.9 ± 0.6 |  |
| C#N.NC/C(O)=C/CCl | 53.4 ± 0.6 | +8.1 ± 0.6 | loss of hydrogen cyanide |
| NCC1OCN=C1CCl | 59.6 ± 0.6 | -5.6 ± 0.6 |  |
| C=N/C(CCl)=C(/O)CN | 67.2 ± 0.6 | +1.8 ± 0.7 | [1,3] hydrogen shift |
| C=NC(CCl)/C(O)=C\N | 70.3 ± 0.6 | +9.3 ± 0.6 | [1,3] hydrogen shift |
| NC[C@H]1OC=N[C@H]1CCl | 88.8 ± 0.6 | -11.2 ± 0.6 |  |
| C=N.C=NC(C=O)CCl | 94.1 ± 0.6 | +30.2 ± 0.6 |  |

From C=CCC(F)(CC)PC

| product | barrier (kcal/mol) | reaction energy (kcal/mol) | kind |
|---|---|---|---|
| C=CC/C(CC)=P\C.F | 52.0 ± 0.6 | +12.7 ± 0.6 | loss of hydrogen fluoride |
| C=CC/C(=C\C)PC.F | 54.2 ± 0.6 | +12.7 ± 0.6 | loss of hydrogen fluoride |
| C=C/C=C(\CC)PC.F | 54.4 ± 0.6 | +8.8 ± 0.7 | loss of hydrogen fluoride |
| C=CCC(CC)=[PH](C)F | 59.5 ± 0.7 | +0.8 ± 0.6 | [1,2] shift of a group |
| C/C=C(\F)PC.C=CC | 61.2 ± 0.7 | +21.9 ± 0.6 | loss of propene |
| CC[C@]1(F)C[C@H](C)P1C | 76.6 ± 0.7 | -8.6 ± 0.6 |  |
| CCC1(F)CCCP1C | 80.1 ± 0.7 | -23.5 ± 0.6 |  |
| CC[C@]1(F)C[C@H](C)CP1 | 87.6 ± 0.7 | -19.8 ± 0.6 |  |
| C=CC/C(F)=P/C.CC | 90.8 ± 2.1 | +23.2 ± 0.6 | loss of ethane |
| CP[C@]1(F)C[C@H](C)[C@H]1C | 97.4 ± 0.7 | +0.2 ± 0.6 |  |
| CCC1(F)CCCCP1 | 97.9 ± 0.7 | -20.4 ± 0.6 |  |

From C=C(F)Cl.Cc1cssc1=N

| product | barrier (kcal/mol) | reaction energy (kcal/mol) | kind |
|---|---|---|---|
| C=C1C(=N)SS[C@H]1[C@@](C)(F)Cl | 41.2 ± 0.8 | -20.1 ± 0.8 | addition |
| C=C1C(=N)SS[C@H]1[C@](C)(F)Cl | 43.9 ± 0.8 | -20.2 ± 0.8 | addition |

From N[C@H]1CC(F)=C2CC[C@@H]1N=N2

| product | barrier (kcal/mol) | reaction energy (kcal/mol) | kind |
|---|---|---|---|
| N[C@H]1C[C@]1(F)C1=NN=CCC1 | 40.0 ± 0.8 | -10.1 ± 0.8 | [1,5] shift of a group |

From ClCC1=C(Cl)CC1

| product | barrier (kcal/mol) | reaction energy (kcal/mol) | kind |
|---|---|---|---|
| C=C(Cl)C(=C)CCl | 37.0 ± 0.5 | -5.4 ± 0.5 | ring opening |
| C=C1CCC1(Cl)Cl | 52.1 ± 2.1 | +2.1 ± 0.5 | [1,3] shift of a group |
| C=C1CC=C1Cl.Cl | 54.9 ± 0.5 | +19.3 ± 0.5 | loss of hydrogen chloride |
| ClCC1=C(CCl)C1 | 87.3 ± 0.5 | +27.1 ± 0.5 |  |
| C=C=C(Cl)CCCl | 94.4 ± 2.1 | +8.9 ± 0.5 |  |

From C=COC/C=C\Br

| product | barrier (kcal/mol) | reaction energy (kcal/mol) | kind |
|---|---|---|---|
| C=CC(Br)CC=O | 39.0 ± 0.5 | -17.7 ± 0.5 | [3,3] sigmatropic shift |

From C=CO[C@H](C)[C@@H](COC)SC

| product | barrier (kcal/mol) | reaction energy (kcal/mol) | kind |
|---|---|---|---|
| C=CC(COC)SC.CC=O | 47.6 ± 0.8 | +9.2 ± 0.8 | loss of acetaldehyde |
| C/C=C(\COC)SC.CC=O | 48.1 ± 0.8 | +6.8 ± 0.8 | loss of acetaldehyde |
| C#C.COC[C@@H](SC)[C@@H](C)O | 80.9 ± 0.8 | +32.1 ± 0.8 | loss of acetylene |
| COC[C@H]1SCCCO[C@@H]1C | 105.7 ± 0.8 | -11.1 ± 0.8 |  |